Calculated reactions (gas phase, electronic energies; reactants and products apart)

N#Cc1ccc(/[CH:1]=C\[N+]([O-])=[O:2])cc1.[O+](=[CH2:3])[O-:4]>>N#Cc1ccc([CH:1]2C=[N+]([O-])[O:2][CH2:3]O[O:4]2)cc1
formed C1-O4, O2-C3
ΔE -192 ± 5 kJ/mol, activation energy 21 ± 5 kJ/mol


C[C:1]1(CO)[O:2][NH:3][S:4]1>>C[C:1](CO)=[O:2].[NH:3]=[S:4]
broken C1-S4, O2-N3
ΔE -78 ± 9 kJ/mol, activation energy 112 ± 9 kJ/mol

C[C:1]1(CO)[O:2][NH:3][S:4]1>>C[C:1](CO)=[S:4].[O:2]=[NH:3]
broken C1-O2, N3-S4
ΔE 42 ± 9 kJ/mol, activation energy 205 ± 9 kJ/mol


C[P:3](C)C.O=[N+]([O-])/C=C/[N+](=[O:1])[O-:2]>>C[P:3]1(C)(C)[O:1][N+](=CC=[N+]([O-])[O-])[O:2]1
formed O1-P3, O2-P3
ΔE -103 ± 4 kJ/mol, activation energy 49 ± 4 kJ/mol

C[P:3](C)C.O=[N+]([O-])/C=C/[N+](=[O:1])[O-:2]>>C[P:3]1(C)(C)[O:1]N(/C=C/[N+](=O)[O-])[O:2]1
formed O1-P3, O2-P3
ΔE -103 ± 4 kJ/mol, activation energy 51 ± 4 kJ/mol

CP(C)[CH3:3].O=[N+]([O-])/[CH:1]=C/[N+]([O-])=[O:2]>>CP(C)[CH2:3][CH:1](/C=[N+](/[O-])[OH:2])[N+](=O)[O-]
broken C3-H4; formed C1-C3, O2-H4
ΔE -78 ± 4 kJ/mol, activation energy 210 ± 9 kJ/mol


CC(C)=C1OC[NH:1][CH:2]1[F:3]>>CC(C)=C1OC[N:1]=[CH:2]1.[FH:3]
broken N1-H4, C2-F3; formed F3-H4
ΔE 16 ± 3 kJ/mol, activation energy 152 ± 3 kJ/mol

C[C:1](C)=C1OCN[CH:2]1[F:3]>>C[C:1](C)(C1=[CH:2]NCO1)[F:3]
broken C2-F3; formed C1-F3
ΔE 14 ± 3 kJ/mol, activation energy 211 ± 3 kJ/mol

CC(C)=C1C(F)[NH:3][CH2:2][O:1]1>>CC(C)=C(C(F)[N:3]=[CH2:2])[OH:1]
broken O1-C2, N3-H4; formed O1-H4
ΔE 41 ± 3 kJ/mol, activation energy 228 ± 3 kJ/mol

C[C:1](C)=C1C(F)[NH:4][CH2:3][O:2]1>>C[CH:1](C)C(C(F)[N:4]=[CH2:3])=[O:2]
broken O2-C3, N4-H5; formed C1-H5
ΔE 9 ± 3 kJ/mol, activation energy 242 ± 3 kJ/mol